Calculated relative energies of isomers, kJ/mol (gas phase, no zero-point energy; best shapes found)

C/C=C/C1(CC)CN[SiH2]1 < CCC1=C(CC)N([SiH3])C1 < CC=C=C(CC)CN[SiH3]
0, 52 ± 3, 65 ± 3

C=NC1=C=NC(CC)=CC1 < C=C/C(CC)=N\C#CN=C < C=CC1(CC)CN=C=C=N1
0, 2 ± 3, 194 ± 3

C/C(=N/O)c1ccc(N)cc1 < Nc1ccc(C2CN2O)cc1 < [NH2+]=C1C=CC(=CCN[O-])C=C1 < NC1=CC/C(=C\CN=O)C=C1 < NC1=C[C@H]2ON3C[C@H]3[C@@H]2C=C1
0, 107 ± 3, 177 ± 9, 207 ± 3, 244 ± 3

C=C=CC/C=N/S(C)(=O)=O < C#CCC1CN1S(C)(=O)=O < C#CCC(=C)N=S(C)(=O)O < C#C/C=C/CN=S(C)(=O)O < C#CCC1CN1S(=C)(=O)O
0, 57 ± 3, 106 ± 3, 122 ± 3, 264 ± 3

CC/N=C\C#N < N#CCN1CC1 < N=C1CN2CC12 < [C]1CN2CC2N1
0, 68 ± 2, 145 ± 2, 214 ± 2

CCCSNC=N < N=CCCCSN < N/C=C/CCSN
0, 26 ± 2, 30 ± 2

N=C1CNCC1O < CC1=NNCC1O < C=C1NNCC1O < C=NNC(=C)CO < CC1=[NH+][N-]CC1O
0, 34 ± 2, 92 ± 2, 130 ± 2, 135 ± 2

C=CCC/C=N/[Si](C)(C)C < C=C/C=C/CN[Si](C)(C)C < C=C/C=C\CN[Si](C)(C)C < C=CCC1CN1[Si](C)(C)C
0, 3 ± 3, 8 ± 3, 58 ± 3

CS[C@]1(/C=C/F)N[C@H]1C < CSC(=C=CF)C(C)N < C=[S+][C-](/C=C\F)C(C)N
0, 14 ± 3, 86 ± 3

CC(=O)C(C)(Br)CN < CC(=O)C(CN)CBr < C/C(O)=C(\CN)CBr < C=C(O)C(CN)CBr < C[C@]1(O)NC[C@@H]1CBr
0, 13 ± 2, 48 ± 2, 64 ± 2, 70 ± 2